Calculated reaction energies (gas phase, electronic energies; products apart; closed-shell steps only; machine-learned potential, ±0.6 kcal/mol)

reactant: C#C[C@]1(S)C(=O)[C@H]1O
product: C#CC(=[SH+])/C([O-])=C/O
reaction energy: -20.0 kcal/mol

---

reactant: CC1=NCN[Si]1(F)S
product: CC1=NC[NH2+][Si]1(F)[S-]
reaction energy: 6.3 kcal/mol

reactant: CC1=NCN[Si]1(F)S
product: CC1=NCN[Si]1=S.F
reaction energy: 50.3 kcal/mol

reactant: CC1=NCN[Si]1(F)S
product: CC1=[NH+]CN[Si]1(F)[S-]
reaction energy: 8.7 kcal/mol

reactant: CC1=NCN[Si]1(F)S
product: C=C1NCN[Si]1(F)S
reaction energy: 9.5 kcal/mol

reactant: CC1=NCN[Si]1(F)S
product: Cc1nc[nH][si]1F.S
reaction energy: 64.9 kcal/mol

reactant: CC1=NCN[Si]1(F)S
product: CC1=NCN=[Si]1S.F
reaction energy: 90.3 kcal/mol

---

reactant: CC1=CBNC1(C)C
product: B=NC(C)(C)C(=C)C
reaction energy: 32.0 kcal/mol

reactant: CC1=CBNC1(C)C
product: C=C(C)/C(C)=C\BN
reaction energy: 16.1 kcal/mol

reactant: CC1=CBNC1(C)C
product: C/C=C1/BNC1(C)C
reaction energy: 27.5 kcal/mol

reactant: CC1=CBNC1(C)C
product: C.CC1=CBN=C1C
reaction energy: 46.3 kcal/mol

---

reactant: CCC1=C(Cl)OC(=C=N)C1C
product: CCc1c(C)coc1Cl.[C-]#[NH+]
reaction energy: -4.7 kcal/mol

reactant: CCC1=C(Cl)OC(=C=N)C1C
product: CCC1=C(Cl)O[C@]2(C=N2)[C@@H]1C
reaction energy: 5.3 kcal/mol

reactant: CCC1=C(Cl)OC(=C=N)C1C
product: CCC1=C(Cl)OC2=[C-][NH2+]CC21
reaction energy: 38.7 kcal/mol